[R]C1CS1 with hydrogen bromide: calculated barriers against R (electronic energies, gas phase; relative to separate molecules; lowest routes found; machine-learned potential)

R = difluoromethyl: Br.FC(F)C1CS1 → FC(F)C(Br)CS

| R | barrier (kcal/mol) | reaction energy (kcal/mol) |
|---|---|---|
| phenoxy | 19.8 ± 0.8 | -18.6 ± 0.8 |
| 2-thienyl | 23.9 ± 0.6 | -18.4 ± 0.7 |
| trifluoromethoxy | 29.3 ± 0.7 | -18.5 ± 0.6 |
| ethyl | 29.3 ± 0.4 | -17.9 ± 0.5 |
| 4-cyanophenyl | 32.7 ± 0.8 | -16.2 ± 0.8 |
| chloro | 34.2 ± 0.3 | -18.3 ± 0.4 |
| isopropyl | 34.3 ± 0.5 | -17.0 ± 0.5 |
| methoxycarbonyl | 34.5 ± 0.6 | -17.5 ± 0.6 |
| fluoro | 35.2 ± 0.4 | -19.6 ± 0.4 |
| chloromethyl | 37.5 ± 0.4 | -18.0 ± 0.5 |
| bromo | 37.7 ± 0.4 | -16.8 ± 0.4 |
| difluoromethyl | 45.0 ± 0.5 | -16.6 ± 0.5 |
| trifluoromethyl | 46.4 ± 0.6 | -14.7 ± 0.6 |